Addition, calculated barrier and reaction energy (electronic energies, gas phase; relative to separate molecules; closed-shell steps only; from a machine-learned potential)

barrier, reaction energy in kJ/mol
- BC.O=C=CCCl → CBO/C=C/CCl: 23 ± 2, -246 ± 2
- Br.CC(=C=O)CC#N → CC(CC#N)C(=O)Br: 66 ± 2, -134 ± 2
- Br.COc1ccc(CC=C=O)cc1 → COC1(Br)C=CC(CC=C=O)=CC1: 122 ± 4, +44 ± 4
- CS.O=C=CCCF → CSC(=O)CCCF: 126 ± 2, -156 ± 2
- NCCNC=S.O=NC#CCF → NCCN(C=S)C(C#[N+][O-])CF: 144 ± 9, -194 ± 4
- C=C1C=CON1.C=CC1=CNC1 → C=CC1=CN[C@H]1[C@]1(C)C=CON1: 166 ± 4, -95 ± 4
- C#N.C=CCCC=C=O → C=CC/C=C\C(=O)N=C: 177 ± 3, -54 ± 3
- C=P.COC(=O)CC=C=O → COC(=O)CC#COCP: 177 ± 3, +69 ± 3
- C=CC=C.O=C=CCCCl → C=CC(C)OC#CCCCl: 184 ± 3, +57 ± 3
- CC(=C=O)c1ccc(C(F)(F)F)cc1.NN → CC([C]O)(NN)c1ccc(C(F)(F)F)cc1: 191 ± 5, +123 ± 5
- BO.CC(=O)C(C)=C=O → C/C(C=O)=C(/C)OBO: 202 ± 3, -202 ± 3
- CC(=C=O)OC(F)(F)F.CP(C)C → CC(OC(F)(F)F)C(=O)CP(C)C: 213 ± 4, -164 ± 4
- C=COC.CC(=O)OC(C)=C=O → C=C(OC)C(C)(C=O)OC(C)=O: 214 ± 2, -149 ± 2
- CP(C)C.O=C=CCC1CCC1 → CP(C)CC(=O)CCC1CCC1: 258 ± 4, -119 ± 4
- C=C(C)C(C)=C=O.c1ccncc1 → CC(C)=C(C)C(=O)c1ccncc1: 299 ± 4, -111 ± 4